Calculated reactions, lowest barriers found (gas phase, no zero-point energy; products apart; machine-learned potential, ±1.7 kJ/mol)

{"reactant": "C=COC(=O)C(C=O)OC", "reactions_kj_mol": [{"product": "COC1=COCCOC1=O", "reaction_energy": -12, "barrier": 210}, {"product": "C#C.COC(C=O)C(=O)O", "reaction_energy": 113, "barrier": 247, "type": "loss of acetylene"}, {"product": "C=COC(=O)/C(=C\\O)OC", "reaction_energy": -9, "barrier": 272, "type": "[1,3] hydrogen shift"}, {"product": "C=C.O=CC1OCOC1=O", "reaction_energy": 10, "barrier": 371, "type": "loss of ethylene"}]}